Isomers, calculated energies in kcal/mol (electronic energies, gas phase; best shapes found; from a machine-learned potential, ±0.6 kcal/mol)

O=C=C=C=C(F)CF < O=C=C(F)C1=CC1F < O=C=C=C1[C@@H](F)[C@H]1F < O=C1C#C[C@@H](F)[C@H]1F
0, 10, 18, 28